Isomers by computed energy, kcal/mol (electronic energies, gas phase; best shapes found; ±0.7 kcal/mol)

| isomer | energy |
|---|---|
| CC(C)=C(C)[SiH2]CO | 0.0 |
| C=C([SiH2]CO)C(C)C | 1.5 |
| CC(C)C1(C)OC[SiH2]1 | 8.8 |
| CC(C)C1(C)[OH+]C[SiH-]1 | 62.1 |

| isomer | energy |
|---|---|
| B[C@]1(C(=N)N)CC[C@H](N)O1 | 0.0 |
| [BH3-][C@@H]1C[C@H](N)[O+]=C1C(=N)N | 10.8 |
| BC(O)(CCC=N)C(=N)N | 12.1 |
| BC(CC)(OC=N)C(=N)N | 12.8 |
| BC(O)(C/C=C/N)C(=N)N | 13.1 |